Computed reactions, easiest found (gas phase, no zero-point energy; products apart; machine-learned potential, ±0.7 kcal/mol)

C=C(C)N(C(=O)O)c1ccc(OC)cc1
→ C=C(C)Nc1ccc(OC)cc1.O=C=O: barrier 40.0 kcal/mol, ΔE = -2.5 kcal/mol  (loss of carbon dioxide)
→ C=C(C)/N=C1\C=CC(OC)=CC1.O=C=O: barrier 46.1 kcal/mol, ΔE = 21.4 kcal/mol  (loss of carbon dioxide)
→ C=C(C)N1C(=O)OC2CC(OC)=CC=C21: barrier 74.3 kcal/mol, ΔE = 17.2 kcal/mol

O=C(O)Nc1ccncc1
→ Nc1ccncc1.O=C=O: barrier 47.7 kcal/mol, ΔE = 0.1 kcal/mol  (loss of carbon dioxide)
→ OC(O)=Nc1ccncc1: barrier 50.5 kcal/mol, ΔE = 18.9 kcal/mol  ([1,3] hydrogen shift)
→ O.O=C=Nc1ccncc1: barrier 56.9 kcal/mol, ΔE = 24.9 kcal/mol  (loss of water)
→ N=C1C=CN=CC1.O=C=O: barrier 67.6 kcal/mol, ΔE = 29.7 kcal/mol  (loss of carbon dioxide)
→ O=C(O)/N=C1\C=CN=CC1: barrier 83.3 kcal/mol, ΔE = 34.7 kcal/mol  (hydrogen shift)
→ O=C(O)/N=C1/C=CN=CC1: barrier 90.7 kcal/mol, ΔE = 33.6 kcal/mol